Loss of ethanol: 6 computed examples (electronic energies, gas phase; products apart; closed-shell steps only)

(reaction energy, barrier; kcal/mol)
C=CC(C)(O)OCC → C=CC(=C)O.CCO: +18.6 ± 0.3, 65.7 ± 0.3
CCOC1(CC)[SiH2]C(=O)P1 → C/C=C1/[SiH2]C(=O)P1.CCO: +10.0 ± 0.7, 62.0 ± 0.7
C=CC(C)(O)OCC → C=CC(C)=O.CCO: +8.8 ± 0.3, 44.2 ± 0.3
CCOC(=S)CN → CCO.S=C1CN1: +46.6 ± 0.5, 74.8 ± 0.5
CCO[C@H]1[C@H](N)CN1C=S → CCO.NC1=CN(C=S)C1: +24.2 ± 0.7, 74.4 ± 0.7
CCO/C(CC(C)C)=N\C → CCO.CN=C=CC(C)C: +32.1 ± 0.7, 70.9 ± 0.7